Loss of ethylene, calculated barrier and reaction energy (electronic energies, gas phase; products apart; closed-shell steps only)

barrier, reaction energy in kcal/mol
- CCSC(N)=C=NC → C/N=C/C(N)=S.C=C: 40 ± 1, -7 ± 1
- CCOC(Br)=C=S → C=C.O=C(Br)C=S: 39 ± 1, -4 ± 1
- C=CC(C)(CC)CF → C=C.CC/C(C)=C/F: 83 ± 2, 24 ± 1
- CCO[C@@H]1N=N[C@@H](CC)CO1 → C=C.CCOC1NN=CCO1: 57 ± 1, 18 ± 1
- C=C(NC)C(=O)C#CSCC → C=C.C=C(NC)C(=O)C=C=S: 46 ± 1, 12 ± 1
- CC[C@@H]1C(C)=CC[C@H]1C → C=C.CC1=CC(C)CC1: 61 ± 1, 27 ± 1